Computed reactant, transition state and product (gas phase, no zero-point energy; from a machine-learned potential, ±0.6 kcal/mol)

C=C1OCC[C@@]12ON[C@H]2Br → Br.C=C1OCCC12C=NO2 (loss of hydrogen bromide)

Start (Å)
C 0.85 -1.14 -1.89
C 0.74 -0.76 -0.63
O 1.43 -1.35 0.40
C 1.16 -0.63 1.62
C 0.69 0.74 1.17
C -0.07 0.38 -0.10
O -0.29 1.45 -1.03
N -1.67 1.61 -0.51
C -1.60 0.29 0.10
Br -2.53 -1.11 -0.87
H 0.27 -0.63 -2.64
H 1.50 -1.95 -2.18
H 2.07 -0.61 2.20
H 0.39 -1.16 2.18
H 1.53 1.37 0.88
H 0.08 1.27 1.90
H -2.26 1.60 -1.34
H -1.97 0.24 1.12

Saddle point (Å), 31.4 kcal/mol above the start
C 0.61 -1.34 -1.67
C 0.78 -0.76 -0.49
O 1.71 -1.16 0.45
C 1.40 -0.52 1.69
C 0.81 0.82 1.29
C 0.04 0.43 0.04
O -0.13 1.54 -0.95
N -1.51 1.39 -0.73
C -1.47 0.39 0.08
Br -3.27 -0.80 -1.73
H -0.16 -0.98 -2.33
H 1.21 -2.19 -1.95
H 2.32 -0.44 2.26
H 0.68 -1.12 2.24
H 1.60 1.50 0.97
H 0.21 1.30 2.05
H -2.21 1.66 -1.42
H -2.27 -0.12 0.58

Product (Å), 5.7 kcal/mol from the start
C 1.06 -1.53 -1.48
C 1.03 -0.89 -0.32
O 1.90 -1.13 0.71
C 1.54 -0.31 1.84
C 0.79 0.87 1.24
C 0.08 0.21 0.08
O -0.31 1.11 -1.01
N -1.68 0.71 -0.80
C -1.38 -0.09 0.16
Br -4.50 1.59 -2.59
H 0.35 -1.26 -2.24
H 1.79 -2.30 -1.67
H 2.46 -0.04 2.35
H 0.91 -0.89 2.51
H 1.49 1.60 0.84
H 0.12 1.36 1.94
H -3.28 1.30 -1.90
H -2.04 -0.72 0.72

Changing bonds at start, saddle and product (Å; atoms numbered as listed): N8–H17 1.02, 1.02, 2.03; C9–Br10 1.94, 2.82, 4.49; Br10–H17 2.77, 2.69, 1.43


N#CCC#CON=O → N#CCC(=C=O)N=O ([1,3] shift of a group)

Start (Å)
N 2.14 0.40 -2.79
C 1.25 0.65 -2.09
C 0.12 0.98 -1.22
C -0.02 0.03 -0.12
C -0.10 -0.77 0.78
O -0.19 -1.64 1.73
N -1.24 -1.10 2.87
O -1.29 -1.86 3.70
H 0.27 1.99 -0.85
H -0.79 0.99 -1.84

Saddle point (Å), 8.6 kcal/mol above the start
N 2.16 0.50 -2.54
C 1.27 0.68 -1.82
C 0.13 0.91 -0.92
C -0.04 -0.21 0.02
C -0.17 -1.32 0.53
O -0.42 -2.28 1.27
N -1.42 -0.87 2.28
O -0.94 -0.63 3.26
H 0.32 1.84 -0.38
H -0.76 1.06 -1.53

Product (Å), -39.9 kcal/mol from the start
N 1.65 -0.07 -2.37
C 0.83 0.30 -1.64
C -0.22 0.71 -0.71
C -0.22 -0.12 0.54
C 0.21 -1.39 0.64
O 0.55 -2.46 0.87
N -0.69 0.49 1.73
O -0.73 -0.18 2.74
H -0.05 1.75 -0.41
H -1.18 0.66 -1.22

Changing bonds at start, saddle and product (Å; atoms numbered as listed): O6–N7 1.63, 2.01, 3.31; C4–N7 3.41, 2.73, 1.42


NOC(=O)C#CCF → NOC(=C=C=O)CF ([1,3] shift of a group)

Start (Å)
N -2.21 -2.22 -0.84
O -0.98 -1.56 -0.48
C -1.16 -0.26 -0.19
C 0.10 0.33 0.21
C 1.12 0.89 0.52
C 2.34 1.57 0.95
F 3.44 1.04 0.31
O -2.21 0.32 -0.25
H -1.99 -2.59 -1.76
H -2.88 -1.46 -0.97
H 2.28 2.63 0.71
H 2.47 1.44 2.02

Saddle point (Å), 62.2 kcal/mol above the start
N -0.85 -1.33 -1.10
O -0.67 -0.72 0.17
C -1.80 0.43 0.67
C -0.80 1.38 1.10
C 0.23 0.74 0.65
C 1.67 0.61 0.39
F 1.89 0.44 -0.96
O -2.93 0.22 0.50
H -0.33 -2.20 -1.04
H -0.36 -0.73 -1.77
H 2.17 1.52 0.72
H 2.08 -0.25 0.91

Product (Å), 13.9 kcal/mol from the start
N 0.36 -1.77 -0.99
O -0.64 -0.92 -0.41
C -2.40 0.91 1.08
C -1.12 1.00 0.82
C -0.24 0.24 0.17
C 1.21 0.64 0.09
F 1.61 0.75 -1.23
O -3.51 1.01 1.39
H 0.94 -2.09 -0.22
H 0.92 -1.19 -1.60
H 1.32 1.61 0.57
H 1.86 -0.09 0.57

Changing bonds at start, saddle and product (Å; atoms numbered as listed): O2–C3 1.34, 1.68, 2.94; O2–C5 3.38, 1.78, 1.36